Calculated start, saddle point and product (electronic energies, gas phase; from a machine-learned potential, ±3 kJ/mol)

ClC=C=C1CN1 → C#CC1=NC1.Cl (loss of hydrogen chloride)

Reactant (Å):
Cl -0.83 -2.61 2.10
C -1.45 -1.44 0.97
C -0.68 -0.60 0.34
C 0.08 0.24 -0.28
C 0.84 1.47 -0.35
N 0.84 0.45 -1.44
H -2.52 -1.49 0.85
H 1.72 1.56 0.28
H 0.35 2.40 -0.61
H 1.69 -0.11 -1.45

Transition state (Å), 171 kJ/mol above it:
Cl 0.45 -2.20 0.78
C -1.64 -0.97 0.57
C -1.45 0.14 0.02
C -0.25 0.66 -0.42
C 0.95 1.42 -0.19
N 0.81 0.11 -0.93
H -2.20 -1.74 1.05
H 1.37 1.40 0.81
H 1.23 2.25 -0.83
H 0.97 -0.88 -0.51

Product (Å), at 28 kJ/mol:
Cl 2.54 -2.95 -0.45
C -2.74 -0.13 0.44
C -1.56 0.08 0.28
C -0.21 0.40 0.09
C 0.85 1.38 -0.06
N 0.92 -0.15 -0.06
H -3.77 -0.34 0.58
H 1.26 1.87 0.81
H 1.00 1.86 -1.02
H 1.93 -1.82 -0.29

Bond lengths, start to saddle to product (Å; atoms in order): Cl1–C2 1.74, 2.44, 6.05; N6–H10 1.01, 1.08, 1.97; Cl1–H10 5.02, 1.92, 1.29


CO/C=C(/OC)P1SCC1S → COC/C(OC)=P/SCC=S

Reactant (Å):
C 2.26 2.82 -0.89
O 1.96 1.47 -0.58
C 0.75 1.32 0.03
C 0.00 0.22 -0.16
O -1.18 -0.01 0.50
C -1.69 1.05 1.29
P 0.57 -1.07 -1.32
S -1.27 -1.76 -2.16
C -1.26 -2.78 -0.63
C 0.23 -2.62 -0.31
S 0.73 -2.69 1.42
H 2.24 3.44 0.02
H 1.56 3.22 -1.62
H 3.26 2.82 -1.30
H 0.46 2.13 0.70
H -2.65 0.71 1.66
H -1.02 1.28 2.13
H -1.82 1.95 0.68
H -1.89 -2.32 0.12
H -1.57 -3.81 -0.81
H 0.80 -3.41 -0.80
H -0.00 -1.64 1.81

Transition state (Å), 115 kJ/mol above it:
C 2.31 2.05 -0.62
O 2.03 0.82 0.03
C 0.73 0.78 0.56
C -0.27 0.41 -0.42
O -1.57 0.49 -0.16
C -1.98 1.22 1.00
P 0.37 -0.70 -1.64
S -1.36 -1.79 -2.19
C -1.11 -2.58 -0.56
C 0.37 -2.29 -0.25
S 0.86 -2.10 1.37
H 2.21 2.89 0.08
H 1.64 2.21 -1.47
H 3.33 1.99 -0.97
H 0.51 1.62 1.22
H -3.07 1.17 1.00
H -1.59 0.75 1.90
H -1.66 2.26 0.94
H -1.74 -2.09 0.18
H -1.33 -3.64 -0.59
H 1.04 -2.92 -0.84
H 0.73 -0.22 1.21

Product (Å), at 46 kJ/mol:
C 1.97 2.67 -1.21
O 2.11 1.64 -0.25
C 0.92 1.39 0.46
C 0.04 0.38 -0.25
O -1.20 0.17 0.23
C -1.48 0.55 1.58
P 0.70 -0.45 -1.59
S -0.84 -1.81 -2.12
C -1.34 -2.70 -0.59
C -0.13 -3.27 0.06
S 0.51 -2.74 1.45
H 1.79 3.63 -0.71
H 1.17 2.46 -1.91
H 2.92 2.72 -1.74
H 0.35 2.32 0.60
H -2.51 0.27 1.75
H -0.84 0.01 2.27
H -1.38 1.63 1.72
H -1.88 -2.03 0.07
H -1.98 -3.49 -0.97
H 0.36 -4.06 -0.50
H 1.20 1.01 1.44

Bond lengths, start to saddle to product (Å; atoms in order): P7–C10 1.88, 2.11, 3.37; S11–H22 1.34, 1.90, 3.81; C3–H22 3.54, 1.20, 1.09


CC(C)[C@@]1(C)C[C@H](O)N1 → CC(C)C(C)(N)CC=O

Reactant (Å):
C -1.58 -1.24 -0.26
C -0.08 -1.18 0.01
C 0.67 -1.82 -1.14
C 0.44 0.24 0.32
C 1.92 0.23 0.64
C -0.01 1.33 -0.68
C -1.03 1.78 0.38
O -1.11 3.13 0.72
N -0.34 0.96 1.37
H -1.89 -2.28 -0.38
H -1.84 -0.72 -1.19
H -2.18 -0.81 0.54
H 0.11 -1.76 0.92
H 0.25 -2.80 -1.37
H 0.60 -1.21 -2.04
H 1.73 -1.97 -0.91
H 2.14 -0.50 1.42
H 2.22 1.21 0.99
H 2.52 -0.02 -0.24
H 0.75 2.09 -0.85
H -0.41 1.00 -1.64
H -2.05 1.47 0.15
H -0.30 3.33 1.19
H -0.92 0.39 1.98

Transition state (Å), 164 kJ/mol above it:
C -1.50 -1.36 -0.22
C -0.02 -1.14 0.04
C 0.80 -1.77 -1.09
C 0.37 0.33 0.25
C 1.83 0.49 0.60
C -0.17 1.31 -0.81
C -1.12 1.94 0.25
O -0.72 3.09 0.82
N -0.50 0.97 1.30
H -1.72 -2.43 -0.25
H -1.80 -0.95 -1.19
H -2.15 -0.92 0.54
H 0.24 -1.66 0.98
H 0.47 -2.79 -1.26
H 0.66 -1.21 -2.01
H 1.86 -1.79 -0.86
H 2.11 -0.14 1.44
H 2.03 1.53 0.87
H 2.46 0.24 -0.25
H 0.56 2.03 -1.16
H -0.66 0.83 -1.66
H -2.19 1.80 0.07
H -0.20 2.10 1.61
H -1.06 0.37 1.90

Product (Å), at -31 kJ/mol:
C -1.69 -1.07 -0.19
C -0.18 -1.07 0.06
C 0.53 -1.72 -1.12
C 0.38 0.33 0.43
C 1.90 0.26 0.56
C 0.03 1.42 -0.61
C -1.26 2.14 -0.33
O -1.30 3.31 -0.01
N -0.26 0.72 1.69
H -2.05 -2.10 -0.26
H -1.93 -0.58 -1.13
H -2.23 -0.57 0.62
H 0.01 -1.69 0.94
H 0.07 -2.68 -1.34
H 0.45 -1.11 -2.02
H 1.58 -1.90 -0.93
H 2.19 -0.57 1.21
H 2.27 1.19 0.99
H 2.39 0.12 -0.41
H 0.81 2.18 -0.62
H -0.01 0.98 -1.61
H -2.19 1.57 -0.42
H 0.06 1.64 1.97
H 0.03 0.08 2.43

Bond lengths, start to saddle to product (Å; atoms in order): C7–N9 1.46, 1.56, 2.67; O8–H23 0.96, 1.37, 2.92; N9–H23 2.38, 1.22, 1.01